Calculated reactions, lowest barriers found (electronic energies, gas phase; products apart; closed-shell steps only)

Reactant: N#CC/C(=C/CO)CCO[SiH3]
Product: C=C/C(=C\CO[SiH3])CC#N.O
Barrier: 284 ± 3 kJ/mol
Reaction energy: 41 ± 3 kJ/mol

Reactant: N#CC/C(=C/CO)CCO[SiH3]
Product: C=C(/C=C/O)CC#N.CO[SiH3]
Barrier: 336 ± 9 kJ/mol
Reaction energy: 76 ± 3 kJ/mol


Reactant: COc1ccc(CC(=O)/C=C(\C)[O-])cc1
Product: COC1=C[C@H]2C(=C[CH-]1)CC(=O)[C@H]2C(C)=O
Barrier: 191 ± 3 kJ/mol
Reaction energy: 164 ± 3 kJ/mol


Reactant: C=CCC(=O)CC(=O)c1ccncc1
Product: CC1CC(=O)C=C(c2ccncc2)O1
Barrier: 191 ± 4 kJ/mol
Reaction energy: -62 ± 4 kJ/mol

Reactant: C=CCC(=O)CC(=O)c1ccncc1
Product: O=C(CC1C=CCO1)c1ccncc1
Barrier: 291 ± 4 kJ/mol
Reaction energy: 13 ± 4 kJ/mol

Reactant: C=CCC(=O)CC(=O)c1ccncc1
Product: C=CC=C=O.CC(=O)c1ccncc1
Barrier: 360 ± 4 kJ/mol
Reaction energy: 94 ± 4 kJ/mol


Reactant: CC(C)(O)ONC[SiH3]
Product: C=N.CC(C)(O)O[SiH3]
Barrier: 140 ± 3 kJ/mol
Reaction energy: -169 ± 2 kJ/mol

Reactant: CC(C)(O)ONC[SiH3]
Product: CC(C)=O.ONC[SiH3]
Barrier: 199 ± 2 kJ/mol
Reaction energy: 59 ± 2 kJ/mol

Reactant: CC(C)(O)ONC[SiH3]
Product: CC(C)(O)O[NH2+]C[SiH2-]
Barrier: 243 ± 2 kJ/mol
Reaction energy: 190 ± 2 kJ/mol

Reactant: CC(C)(O)ONC[SiH3]
Product: CC(C)(O)O.N=C[SiH3]
Barrier: 245 ± 2 kJ/mol
Reaction energy: -71 ± 2 kJ/mol

Reactant: CC(C)(O)ONC[SiH3]
Product: C=C(C)O.ONC[SiH3]
Barrier: 269 ± 2 kJ/mol
Reaction energy: 106 ± 2 kJ/mol

Reactant: CC(C)(O)ONC[SiH3]
Product: C=C(C)ONC[SiH3].O
Barrier: 271 ± 2 kJ/mol
Reaction energy: 87 ± 2 kJ/mol


Reactant: O=CCC(=O)c1ccco1
Product: C=C(O)c1ccco1.[C-]#[O+]
Barrier: 185 ± 2 kJ/mol
Reaction energy: 38 ± 2 kJ/mol

Reactant: O=CCC(=O)c1ccco1
Product: O=C(/C=C/O)c1ccco1
Barrier: 262 ± 2 kJ/mol
Reaction energy: 10 ± 2 kJ/mol

Reactant: O=CCC(=O)c1ccco1
Product: C=COC1C=COC1=C=O
Barrier: 263 ± 2 kJ/mol
Reaction energy: 215 ± 2 kJ/mol

Reactant: O=CCC(=O)c1ccco1
Product: O=C1C=COC12CC=CO2
Barrier: 306 ± 2 kJ/mol
Reaction energy: 32 ± 2 kJ/mol

Reactant: O=CCC(=O)c1ccco1
Product: C=C=O.O=Cc1ccco1
Barrier: 307 ± 2 kJ/mol
Reaction energy: 107 ± 2 kJ/mol

Reactant: O=CCC(=O)c1ccco1
Product: O=C=CC=O.c1ccoc1
Barrier: 307 ± 2 kJ/mol
Reaction energy: 104 ± 2 kJ/mol

Reactant: O=CCC(=O)c1ccco1
Product: O=C[C@H]1C(=O)[C@@]12C=CCO2
Barrier: 349 ± 2 kJ/mol
Reaction energy: 209 ± 2 kJ/mol

Reactant: O=CCC(=O)c1ccco1
Product: C=COC1C=CC(=C=O)O1
Barrier: 362 ± 2 kJ/mol
Reaction energy: 190 ± 2 kJ/mol

Reactant: O=CCC(=O)c1ccco1
Product: O=CC=C=CC(=O)CC=O
Barrier: 375 ± 2 kJ/mol
Reaction energy: 128 ± 2 kJ/mol


Reactant: FCOC1COCN1
Product: C1=NCOC1.OCF
Barrier: 197 ± 2 kJ/mol
Reaction energy: 67 ± 2 kJ/mol

Reactant: FCOC1COCN1
Product: C1=COCN1.OCF
Barrier: 230 ± 2 kJ/mol
Reaction energy: 101 ± 2 kJ/mol

Reactant: FCOC1COCN1
Product: C=NC(CO)OCF
Barrier: 284 ± 2 kJ/mol
Reaction energy: 40 ± 2 kJ/mol

Reactant: FCOC1COCN1
Product: C=NC(C=O)OCF.[H][H]
Barrier: 358 ± 2 kJ/mol
Reaction energy: 163 ± 2 kJ/mol

Reactant: FCOC1COCN1
Product: COC/N=C\OCF
Barrier: 438 ± 2 kJ/mol
Reaction energy: 55 ± 2 kJ/mol